Addition: 10 computed examples (electronic energies, gas phase; relative to separate molecules; closed-shell steps only)

reaction energy, barrier in kJ/mol
O=C(P)C1=CC1.S=CCC1CP1 | O=C(P)[C@H]1C[C@@H]1S/C=C/[C@H]1CP1 | -224 ± 4 | 36 ± 4
CC1=C(F)C1Cl.N=C=C(O)SF | C[C@H]1[C@H](Cl)[C@]1(F)[C@@](O)(C#N)SF | -262 ± 4 | 84 ± 4
C#N.COCOCCC(=O)O | COCOCCC(=O)OC=N | -18 ± 3 | 102 ± 3
COCOCS.c1ccoc1 | COCOCSC1C=CCO1 | -5 ± 3 | 162 ± 3
C[B-](=C=O)C#[O+].N=C1CC(O)O1 | C[BH-](C#[O+])C(=O)OC1CC(=N)O1 | -92 ± 4 | 171 ± 4
CC(=O)O.COCOCS | COCOCSC(C)(O)O | 18 ± 3 | 187 ± 3
C#CCOCOC.C=CC(=C)C | C=C=C(C)CC(=C)COCOC | -105 ± 2 | 198 ± 2
C=CC(=C)C.COCOCC1CO1 | C=C(C)[C@H](C)[C@@H](OC)OC[C@@H]1CO1 | -91 ± 2 | 226 ± 9
C=CC(=C)OC.COCOC | C=C(OC)C(C)COCOC | -103 ± 2 | 232 ± 9
C=CO.COCOCN(C)C | CO[C@H](OCN(C)C)[C@@H](C)O | -112 ± 3 | 380 ± 3